[R]CC(=O)O with imidazole (addition): calculated barriers against R (electronic energies, gas phase; relative to separate molecules; lowest routes found; machine-learned potential, ±0.8 kcal/mol)

R = fluoro: O=C(O)CF.c1c[nH]cn1 → OC(O)(CF)C1C=NC=N1

barrier, kcal/mol
O=CCC(=O)O.c1c[nH]cn1 → O=CCC(O)(O)C1C=NC=N1: 47.1
CC(C)CC(=O)O.c1c[nH]cn1 → CC(C)CC(O)(O)C1C=NC=N1: 44.3
CC(=O)O.c1c[nH]cn1 → CC(O)(O)C1C=NC=N1: 47.0
NCC(=O)O.c1c[nH]cn1 → NCC(O)(O)C1C=NC=N1: 48.6
O=C(O)CF.c1c[nH]cn1 → OC(O)(CF)C1C=NC=N1: 47.0
CC(=O)CCC(=O)O.c1c[nH]cn1 → CC(=O)CCC(O)(O)C1C=NC=N1: 49.0
O=C(O)CC(F)F.c1c[nH]cn1 → OC(O)(CC(F)F)C1C=NC=N1: 46.3